Computed reactions, easiest found (electronic energies, gas phase; products apart, ions in contact; closed-shell steps only)

**CB(C)C(=S)C(F)Br**

| product | barrier (kcal/mol) | reaction energy (kcal/mol) |
|---|---|---|
| CB(C)F.S=C=CBr | 32.4 ± 0.6 | -14.7 ± 0.6 |
| CB(C)Br.FC=C=S | 33.8 ± 0.6 | +12.9 ± 0.6 |
| CB1S[C@]1(C)[C@H](F)Br | 38.1 ± 0.6 | -16.0 ± 0.6 |
| CB(C)/C(=C/F)SBr | 45.5 ± 2.1 | -2.2 ± 0.6 |
| CB(C)/C(S)=C(\F)Br | 61.1 ± 0.6 | +1.0 ± 0.6 |


**N/C([O-])=N\CCF**

| product | barrier (kcal/mol) | reaction energy (kcal/mol) |
|---|---|---|
| [NH-]/C(O)=N\CCF | 39.0 ± 0.5 | +9.9 ± 0.5 |
| NC(=O)NC[CH-]F | 50.9 ± 0.5 | +32.1 ± 0.5 |
| C=C/N=C(\N)[O-].F | 55.1 ± 0.5 | -8.8 ± 0.5 |


**C#C/C(F)=C(/C)O**

| product | barrier (kcal/mol) | reaction energy (kcal/mol) |
|---|---|---|
| C=C=C(F)C(C)=O | 38.4 ± 0.5 | -7.4 ± 0.5 |


**CC#CC(CSC)C(C)(C)Br**

| product | barrier (kcal/mol) | reaction energy (kcal/mol) |
|---|---|---|
| CC#CC(C)(C)C(Br)CSC | 55.5 ± 0.9 | +2.3 ± 0.8 |
| C=S.CC#CC(C)C(C)(C)Br | 79.4 ± 2.1 | +25.7 ± 0.8 |